Easiest reactions found, calculated (gas phase, no zero-point energy; reactants and products apart; closed-shell steps only)

# C=C(C)CON(C)CN

| product | barrier (kcal/mol) | reaction energy (kcal/mol) |
|---|---|---|
| C=C(C)CONC.C=N | 57.4 ± 0.6 | 22.9 ± 0.6 |
| C=C(C)CO.C=NCN | 58.2 ± 0.6 | -16.3 ± 0.6 |
| C/N=C\N.C=C(C)CO | 60.9 ± 0.6 | -26.8 ± 0.6 |
| CC1CNCN(C)OC1 | 62.7 ± 0.6 | -12.2 ± 0.6 |
| CN1OCC(C)(C)C1N | 81.8 ± 0.7 | -21.1 ± 0.6 |
| CC1(C)CON(CN)C1 | 90.3 ± 0.7 | -19.9 ± 0.6 |

* * *

# O/C=C/Br.O/N=C(/O)C=S

| product | barrier (kcal/mol) | reaction energy (kcal/mol) |
|---|---|---|
| O=C[C@H](Br)[C@H](S)/C(O)=N\O | 10.2 ± 0.7 | -34.7 ± 0.7 |
| O=CC(Br)SC/C(O)=N\O | 11.3 ± 0.7 | -32.8 ± 0.7 |
| O=C[C@H](Br)[C@](O)(C=S)NO | 18.1 ± 0.7 | -18.4 ± 0.7 |
| O=N[C@](O)(C=S)[C@@H](Br)CO | 42.3 ± 0.7 | -6.5 ± 0.7 |
| O=N[C@](O)(C=S)[C@H](Br)CO | 43.6 ± 0.7 | -5.7 ± 0.7 |

* * *

# O=NSC(=O)C1CC=CC1=O

| product | barrier (kcal/mol) | reaction energy (kcal/mol) |
|---|---|---|
| O=C=CC1CC=C(SN=O)O1 | 50.9 ± 0.8 | 30.6 ± 0.8 |
| O=C1SN(O)[C@H]2C=C[C@@H]1C2=O | 52.3 ± 0.8 | 4.7 ± 0.8 |
| O=NS/C(O)=C1\CC=CC1=O | 62.0 ± 0.8 | 2.4 ± 0.8 |
| O=NSC(=O)C1=C(O)C=CC1 | 69.9 ± 0.9 | 4.1 ± 0.8 |
| O=C1C=CC=C1.O=CSN=O | 79.0 ± 0.8 | 34.7 ± 0.8 |
| O=NSC(=O)C1CC=C=C1O | 81.8 ± 0.8 | 65.5 ± 0.8 |
| O=C=C/C=C\CC(=O)SN=O | 82.6 ± 0.8 | 23.0 ± 0.8 |
| O=NSC(=O)C1C=CC=C1O | 102.8 ± 0.8 | 13.4 ± 0.8 |

* * *

# C=C1[C@H](C)[C@]1(S)C#N

| product | barrier (kcal/mol) | reaction energy (kcal/mol) |
|---|---|---|
| C/C=C(/C)C(=S)C#N | 52.0 ± 0.7 | -20.9 ± 0.6 |

* * *

# C/N=C\C(C)(O)CN

| product | barrier (kcal/mol) | reaction energy (kcal/mol) |
|---|---|---|
| C=N.CN/C=C(/C)O | 49.6 ± 0.6 | 18.8 ± 0.6 |
| C=C(/C=N\C)CN.O | 69.9 ± 0.6 | 15.3 ± 0.6 |
| C/N=C\C(C)=C\N.O | 72.6 ± 0.6 | 5.9 ± 0.6 |
| C.C=N/C=C(/O)CN | 76.5 ± 0.6 | 10.5 ± 0.6 |
| C=NC.CC(=O)CN | 85.2 ± 0.6 | 9.4 ± 0.6 |
| C/N=C\C(C)=O.CN | 94.8 ± 0.6 | 14.3 ± 0.6 |

* * *

# C=CN/N=C(/O)N=O

| product | barrier (kcal/mol) | reaction energy (kcal/mol) |
|---|---|---|
| C=C/N=N/C(O)=N\O | 3.5 ± 0.6 | -8.7 ± 0.6 |

* * *

# C=C(CO)C([SiH3])CC

| product | barrier (kcal/mol) | reaction energy (kcal/mol) |
|---|---|---|
| C=C1CO[SiH2]C1CC.[H][H] | 42.2 ± 0.6 | -10.1 ± 0.6 |
| C=C(C)C(CC)[SiH2]O | 71.6 ± 0.6 | -43.9 ± 0.6 |

* * *

# CO[C@]1(C)CCP2O[C@H]21

| product | barrier (kcal/mol) | reaction energy (kcal/mol) |
|---|---|---|
| CO[C@]1(C)CC=P[C@H]1O | 61.3 ± 0.6 | 12.6 ± 0.6 |
| COC1(C)CCPC1=O | 68.9 ± 2.1 | -2.0 ± 0.6 |

* * *

# CC(NS)OO.O=C1BOC1F

| product | barrier (kcal/mol) | reaction energy (kcal/mol) |
|---|---|---|
| CC(NS)OO[BH-]1OC(F)C1=[OH+] | 10.5 ± 0.9 | -12.6 ± 0.8 |
| C[C@H](NS)OOBO[C@H](F)C=O | 24.4 ± 0.8 | -54.5 ± 0.8 |

* * *

# CPCC(C)C=N

| product | barrier (kcal/mol) | reaction energy (kcal/mol) |
|---|---|---|
| C/C=C\N.C=PC | 39.8 ± 0.5 | 25.4 ± 0.5 |
| CP[C@H]1[C@H](C)[C@H]1N | 66.7 ± 2.1 | 10.2 ± 0.5 |
| CPC/C(C)=C\N | 71.1 ± 0.5 | -1.3 ± 0.5 |
| C=N.CC1CP1C | 79.2 ± 2.1 | 23.9 ± 0.5 |
| C=CCPC.C=N | 85.2 ± 2.1 | 28.2 ± 0.5 |

* * *

# BrC1C=NC1.C=C1C=C(C)N1

| product | barrier (kcal/mol) | reaction energy (kcal/mol) |
|---|---|---|
| C[C@]12C=C(CN3C[C@H](Br)[C@H]31)N2 | 30.0 ± 0.8 | 2.0 ± 0.8 |
| CC1=C[C@](C)([C@H]2N=C[C@H]2Br)N1 | 32.9 ± 0.8 | -26.2 ± 0.8 |
| CC1=C[C@](C)([C@@H]2N=C[C@H]2Br)N1 | 36.5 ± 0.8 | -30.3 ± 0.8 |

* * *

# C=C=CC/C(C)=N/C

| product | barrier (kcal/mol) | reaction energy (kcal/mol) |
|---|---|---|
| C=C[C@H]1C[C@]1(C)N=C | 63.6 ± 0.6 | -3.1 ± 0.6 |
| Cc1ccc(C)n1C | 79.4 ± 0.6 | -48.4 ± 0.6 |